Computed barriers for different R in [R]C1=CC(SC)C1 (ring opening) (gas phase, no zero-point energy; lowest routes found; ±0.6 kcal/mol)

R = 2-oxopropyl: CSC1C=C(CC(C)=O)C1 → C=C(/C=C/SC)CC(C)=O

| R | barrier (kcal/mol) | reaction energy (kcal/mol) |
|---|---|---|
| cyano | 28.1 | -11.5 |
| H | 28.8 | -13.5 |
| 2-thienyl | 29.1 | -6.7 |
| cyclopropyl | 29.2 | -9.2 |
| 2-oxopropyl | 29.9 | -11.4 |
| fluoromethyl | 30.9 | -10.3 |